Computed reactions and barriers (electronic energies, gas phase; products apart; closed-shell steps only)

CO[C@H]1CC[C@H:1]2[CH2:2][C@@H:3]12>>COC1CC[CH:1]=[C:3]1[CH3:2]
broken C1–C2, C3–H4; formed C2–H4
ΔE = -36 ± 1 kJ/mol   barrier 294 ± 8 kJ/mol

---

C[C@@H]1[C@@H](C)SC=C(Br)[C@:1]1([OH:2])[Br:3]>>C[C@@H]1[C@@H](C)SC=C(Br)[C:1]1=[O:2].[BrH:3]
broken C1–Br3, O2–H4; formed Br3–H4
ΔE = 34 ± 3 kJ/mol   barrier 98 ± 3 kJ/mol

C[C@@H]1[C@@H:1](C)[S:2]C=C(Br)[C@:3]1(O)[Br:4]>>C[C@H]([C@H:1](C)[Br:4])/[C:3](O)=C(/Br)C=[S:2]
broken C1–S2, C3–Br4; formed C1–Br4
ΔE = 55 ± 3 kJ/mol   barrier 197 ± 4 kJ/mol

C[C@H:1]1[S:2]C=C(Br)[C@:3](O)(Br)[C@@H:4]1C>>C/[CH:1]=[CH:4]/C.O/[C:3](Br)=C(\Br)C=[S:2]
broken C1–S2, C3–C4
ΔE = 186 ± 3 kJ/mol   barrier 270 ± 3 kJ/mol

C[C@H]1[C@@](O)(Br)[C:4](Br)=C[S:3][C@@H:2]1[CH3:1]>>C[C@@H]([C@@](O)(Br)[C@@H:4](Br)C=[S:3])[CH:2]=[CH2:1]
broken C1–H5, C2–S3; formed C4–H5
ΔE = 98 ± 3 kJ/mol   barrier 282 ± 3 kJ/mol

C[C@H:1]1[S:2]C=C(Br)[C@](O)(Br)[C@@H:3]1C>>C/[CH:1]=[C:3](\C)C(O)(Br)/C(Br)=C\[SH:2]
broken C1–S2, C3–H4; formed S2–H4
ΔE = 115 ± 3 kJ/mol   barrier 314 ± 3 kJ/mol

C[C@H]1SC=C(Br)[C@@:1](Br)([OH:2])[C@@H:3]1C>>CC1SC=C(Br)[C:1](Br)=[C:3]1C.[OH2:2]
broken C1–O2, C3–H4; formed O2–H4
ΔE = 67 ± 3 kJ/mol   barrier 333 ± 3 kJ/mol